Retro-[4+2] cycloaddition, calculated (gas phase, electronic energies; products apart; closed-shell steps only; from a machine-learned potential, ±0.7 kcal/mol)

(reaction energy; kcal/mol)
FC1=C=CNCN1Cl>>C=NCl.N=CC#CF  24
CC1CCOC=C1S>>C/C=C(\S)C=O.C=C  25
C=N[C@@]1(C)N=COC[C@@H]1C>>C=CC.C=N/C(C)=N/C=O  26
CC1=CC(O)CSC1=O>>C=S.CC(=C=O)/C=C/O  57
C[C@@H]1CC(C)(C)[C@H](C)N=C1Cl>>C/C=C(Cl)/N=C/C.C=C(C)C  41
C=C=C=C1C=CSCC1>>C=C.C=C=C=C=CC=S  56